Calculated reactions, lowest barriers found (gas phase, no zero-point energy; reactants and products apart; closed-shell steps only; from a machine-learned potential)

From C/C=C(\Br)CF.CCB(O)CC
- CCB(O)[C@](C)(CC)[C@H](Br)CF: barrier 280 ± 4 kJ/mol, reaction energy -94 ± 4 kJ/mol
- CCB(O)[C@H](C)[C@](Br)(CC)CF: barrier 362 ± 4 kJ/mol, reaction energy -100 ± 4 kJ/mol
From C[C@@H](C=O)S[C@H](C)O
- C[C@@H]1O[C@H](O)[C@H](C)S1: barrier 158 ± 2 kJ/mol, reaction energy -29 ± 2 kJ/mol
- C[C@@H]1O[C@@H](O)[C@H](C)S1: barrier 167 ± 2 kJ/mol, reaction energy -32 ± 2 kJ/mol
- CC(S)C=O.CC=O: barrier 217 ± 2 kJ/mol, reaction energy 62 ± 2 kJ/mol
- C=CSC(C)C=O.O: barrier 304 ± 2 kJ/mol, reaction energy 67 ± 2 kJ/mol
- CCSC(C)OC=O: barrier 321 ± 2 kJ/mol, reaction energy -34 ± 2 kJ/mol
From CC1=NC=C2CNC1O2
- CC1=COC2(C=N1)CN2: barrier 117 ± 3 kJ/mol, reaction energy -83 ± 3 kJ/mol
- C=C1C=N[C@]2(C)N[C@@H]2O1: barrier 151 ± 9 kJ/mol, reaction energy -96 ± 3 kJ/mol
- CC1=CNCC(=O)C=N1: barrier 159 ± 9 kJ/mol, reaction energy -175 ± 3 kJ/mol
- C[C@H]1N=CC2=CN[C@H]1O2: barrier 195 ± 3 kJ/mol, reaction energy 3 ± 3 kJ/mol
- CC1=NC[C@]23CN2[C@H]1O3: barrier 307 ± 3 kJ/mol, reaction energy 50 ± 3 kJ/mol